Calculated reaction path (electronic energies, gas phase; machine-learned potential, ±0.03 eV)

C=C(S)C1(N)CC1=O → C=C([O-])C(=[NH2+])C(=C)S (ring opening)

Start (Å)
C 1.93 0.04 0.88
C 0.61 0.21 0.89
S -0.25 0.56 2.40
C -0.21 0.22 -0.36
N -0.88 1.42 -0.77
C -1.02 -1.10 -0.66
C 0.17 -0.71 -1.44
O 0.93 -0.97 -2.32
H 2.50 0.02 1.80
H 2.46 -0.07 -0.05
H -1.34 -0.17 2.11
H -0.20 2.13 -1.01
H -1.45 1.78 -0.02
H -0.91 -1.92 0.04
H -1.99 -0.96 -1.11

Saddle point (Å), 0.32 eV above the start
C 1.69 -0.33 1.21
C 0.47 0.19 1.00
S -0.50 0.76 2.36
C -0.07 0.39 -0.36
N -0.71 1.57 -0.64
C -0.69 -1.35 -0.81
C 0.24 -0.49 -1.47
O 0.52 -0.24 -2.63
H 2.05 -0.51 2.21
H 2.33 -0.55 0.37
H -1.69 0.37 1.87
H -0.56 1.93 -1.57
H -0.71 2.26 0.09
H -0.44 -1.86 0.11
H -1.57 -1.66 -1.36

Product (Å), -0.32 eV from the start
C 1.28 -0.58 1.44
C 0.27 0.24 1.13
S -0.54 1.16 2.41
C -0.06 0.57 -0.26
N -0.32 1.79 -0.62
C -0.17 -1.70 -1.14
C -0.17 -0.35 -1.43
O -0.35 0.24 -2.53
H 1.51 -0.79 2.48
H 1.89 -1.02 0.67
H -1.78 1.03 1.92
H -0.49 1.82 -1.64
H -0.32 2.56 0.02
H -0.09 -2.06 -0.13
H -0.31 -2.42 -1.94

Bond lengths, start to saddle to product (Å; atoms in order): C4-C6 1.58, 1.91, 2.43


C/C=C/C(CC)(CCl)OC → C=O.CC/C=C(/CC)CCl (loss of formaldehyde)

Start (Å)
C 3.21 1.33 -0.20
C 1.91 0.76 0.29
C 0.86 0.51 -0.50
C -0.47 -0.06 -0.08
C -1.58 0.85 -0.61
C -2.99 0.39 -0.26
C -0.59 -0.33 1.42
Cl -0.72 1.16 2.39
O -0.69 -1.31 -0.76
C 0.23 -2.35 -0.47
H 3.41 2.28 0.28
H 3.19 1.48 -1.28
H 4.03 0.66 0.04
H 1.84 0.57 1.35
H 0.94 0.71 -1.56
H -1.46 0.88 -1.69
H -1.41 1.86 -0.23
H -3.18 0.46 0.81
H -3.72 1.03 -0.76
H -3.16 -0.63 -0.58
H -1.50 -0.91 1.60
H 0.26 -0.88 1.80
H 1.26 -2.00 -0.52
H 0.05 -2.78 0.52
H 0.07 -3.11 -1.22

Saddle point (Å), 2.00 eV above the start
C 3.20 0.31 -0.53
C 1.86 0.15 0.15
C 0.73 0.80 -0.35
C -0.54 0.53 0.14
C -1.73 1.12 -0.57
C -3.06 0.43 -0.30
C -0.75 0.09 1.56
Cl -0.92 1.54 2.63
O -0.62 -1.39 -0.51
C 0.48 -2.05 -0.36
H 3.70 1.20 -0.16
H 3.08 0.40 -1.60
H 3.85 -0.54 -0.32
H 1.92 -0.03 1.22
H 0.78 1.21 -1.35
H -1.51 1.11 -1.64
H -1.80 2.17 -0.27
H -3.38 0.56 0.73
H -3.83 0.86 -0.93
H -2.99 -0.64 -0.51
H -1.66 -0.47 1.66
H 0.08 -0.49 1.95
H 1.43 -1.17 -0.15
H 0.59 -2.66 0.55
H 0.91 -2.49 -1.26

Product (Å), 0.32 eV from the start
C 3.25 0.51 -0.08
C 2.01 -0.38 0.04
C 0.80 0.29 -0.53
C -0.34 0.64 0.07
C -1.42 1.39 -0.67
C -2.77 0.69 -0.66
C -0.62 0.32 1.51
Cl -0.80 1.83 2.48
O -1.76 -2.64 0.25
C -0.64 -2.63 -0.19
H 3.11 1.44 0.47
H 3.44 0.76 -1.13
H 4.13 0.00 0.30
H 1.86 -0.64 1.09
H 0.90 0.56 -1.58
H -1.08 1.53 -1.70
H -1.53 2.38 -0.23
H -3.18 0.63 0.35
H -3.49 1.23 -1.27
H -2.70 -0.33 -1.05
H -1.55 -0.22 1.62
H 0.17 -0.24 1.98
H 2.19 -1.31 -0.50
H 0.24 -2.70 0.46
H -0.44 -2.55 -1.27

Changing bonds at start, saddle and product (Å; atoms numbered as listed): C4-O9 1.44, 2.03, 3.59; C10-H23 1.09, 1.31, 3.14; C2-H23 2.95, 1.42, 1.09


CCC(C)(S)/C(=C\Cl)OOC → C=O.CCC(C)(S)C(=O)CCl (loss of formaldehyde)

Start (Å)
C -2.43 -0.81 1.32
C -1.09 -0.93 0.62
C -0.66 0.31 -0.18
C -1.77 0.71 -1.15
S -0.41 1.77 0.93
C 0.65 0.03 -0.90
C 1.26 0.67 -1.90
Cl 0.73 2.08 -2.72
O 1.35 -1.09 -0.49
O 1.90 -0.79 0.85
C 3.19 -0.25 0.63
H -3.26 -0.78 0.62
H -2.58 -1.68 1.96
H -2.47 0.08 1.95
H -1.11 -1.77 -0.08
H -0.32 -1.16 1.35
H -2.68 0.93 -0.59
H -1.52 1.59 -1.73
H -1.97 -0.11 -1.83
H 0.52 1.19 1.70
H 2.21 0.29 -2.26
H 3.58 -0.05 1.63
H 3.13 0.69 0.08
H 3.83 -0.96 0.11

Saddle point (Å), 0.28 eV above the start
C -2.44 -0.80 1.35
C -1.12 -0.98 0.62
C -0.67 0.23 -0.21
C -1.76 0.66 -1.19
S -0.32 1.67 0.88
C 0.63 -0.13 -0.92
C 1.35 0.66 -1.82
Cl 0.92 2.18 -2.44
O 1.21 -1.24 -0.66
O 2.11 -0.92 0.99
C 3.13 -0.09 0.62
H -3.29 -0.72 0.67
H -2.62 -1.66 2.00
H -2.42 0.09 1.98
H -1.20 -1.83 -0.07
H -0.33 -1.23 1.32
H -2.65 0.95 -0.64
H -1.46 1.50 -1.81
H -2.01 -0.18 -1.84
H 0.55 1.01 1.66
H 2.25 0.24 -2.24
H 3.43 0.47 1.52
H 2.77 0.69 -0.08
H 3.99 -0.61 0.19

Product (Å), -2.72 eV from the start
C -2.23 -0.99 1.48
C -1.07 -1.21 0.51
C -0.73 -0.01 -0.38
C -1.95 0.47 -1.18
S -0.17 1.42 0.62
C 0.33 -0.47 -1.40
C 1.51 0.40 -1.78
Cl 0.97 1.81 -2.72
O 0.21 -1.55 -1.93
O 2.82 -0.12 1.72
C 3.52 0.85 1.66
H -3.17 -0.84 0.96
H -2.34 -1.86 2.12
H -2.05 -0.12 2.12
H -1.30 -2.04 -0.15
H -0.17 -1.49 1.07
H -2.73 0.81 -0.50
H -1.68 1.29 -1.84
H -2.32 -0.36 -1.78
H 0.69 0.73 1.38
H 2.17 -0.19 -2.41
H 3.15 1.81 1.26
H 2.03 0.78 -0.90
H 4.57 0.83 1.99

Bond lengths, start to saddle to product (Å; atoms in order): O9-O10 1.49, 1.91, 4.71; C11-H23 1.09, 1.11, 2.97; C7-H23 2.72, 2.24, 1.08